Calculated reaction path (gas phase, no zero-point energy; ±0.02 eV)

CC(=O)ONCC(C)C → CC(=O)O.CC(C)C=N (loss of acetic acid)

22
reactant, positions in Å
C -0.66 0.36 0.14
N 0.17 -0.25 1.19
O -0.16 -1.65 1.20
C 0.67 -2.42 0.46
C 0.24 -3.85 0.50
O 1.63 -1.98 -0.13
C -0.32 1.83 -0.00
C 1.13 2.04 -0.44
C -1.28 2.47 -1.00
H -1.70 0.24 0.45
H -0.52 -0.15 -0.82
H 1.14 -0.25 0.84
H -0.80 -3.94 0.18
H 0.88 -4.44 -0.14
H 0.31 -4.22 1.52
H -0.46 2.31 0.97
H 1.84 1.69 0.31
H 1.33 1.50 -1.37
H 1.33 3.10 -0.61
H -1.16 2.03 -1.99
H -1.08 3.54 -1.09
H -2.31 2.34 -0.69

22
transition state, 1.88 eV above the reactant
C -0.86 0.44 0.53
N -0.44 -0.23 1.64
O 0.74 -1.67 1.17
C 0.41 -2.15 0.03
C 0.24 -3.64 -0.09
O 0.20 -1.41 -0.97
C -0.24 1.80 0.16
C 1.27 1.69 -0.04
C -0.93 2.33 -1.09
H -1.94 0.38 0.43
H -0.48 -0.31 -0.34
H 0.42 0.17 2.01
H -0.70 -3.85 -0.58
H 1.04 -4.02 -0.72
H 0.28 -4.11 0.88
H -0.43 2.49 0.99
H 1.78 1.29 0.83
H 1.49 1.04 -0.89
H 1.69 2.68 -0.25
H -0.74 1.66 -1.93
H -0.55 3.31 -1.35
H -2.00 2.41 -0.94

22
product, -1.48 eV relative to the reactant
C -1.20 1.12 0.20
N -0.76 -0.07 0.29
O 1.26 -2.25 0.22
C 0.39 -3.08 0.02
C 0.68 -4.54 -0.17
O -0.91 -2.79 -0.04
C -0.42 2.40 0.29
C 1.04 2.19 0.62
C -0.60 3.18 -1.01
H -2.27 1.23 0.03
H -1.01 -1.81 0.08
H 0.25 -0.11 0.44
H -0.23 -5.12 -0.26
H 1.28 -4.65 -1.07
H 1.28 -4.89 0.67
H -0.89 2.98 1.10
H 1.18 1.66 1.57
H 1.54 1.61 -0.16
H 1.55 3.15 0.70
H -0.14 2.63 -1.84
H -0.13 4.15 -0.94
H -1.65 3.33 -1.25

Bond lengths, start to saddle to product (Å; atoms in order): C1–H11 1.10, 1.21, 2.94; N2–O3 1.44, 1.92, 2.97; O6–H11 2.90, 1.44, 0.99


C/C(C=S)=C\CO → CC1=CSC1CO (ring closure (ring of 4))

15
reactant, positions in Å
C 0.73 -1.47 -0.23
C 0.69 0.03 -0.18
C 1.88 0.70 -0.72
S 2.21 2.29 -0.76
C -0.33 0.76 0.31
C -1.61 0.25 0.88
O -2.73 0.95 0.34
H 1.42 -1.86 0.52
H 1.09 -1.80 -1.20
H -0.24 -1.92 -0.06
H 2.62 0.02 -1.14
H -0.23 1.84 0.29
H -1.64 0.45 1.95
H -1.73 -0.82 0.75
H -2.71 0.84 -0.61

15
transition state, 1.19 eV above the reactant
C 0.54 -1.65 -0.43
C 0.71 -0.15 -0.45
C 1.82 0.55 -0.81
S 1.76 2.13 -0.17
C -0.28 0.79 -0.02
C -1.24 0.53 1.09
O -2.48 1.18 0.93
H 0.73 -2.05 0.57
H 1.27 -2.10 -1.10
H -0.45 -1.96 -0.74
H 2.64 0.20 -1.44
H -0.54 1.60 -0.69
H -0.81 0.91 2.02
H -1.36 -0.55 1.22
H -2.91 0.84 0.15

15
product, 0.00 eV relative to the reactant
C 0.48 -1.77 -0.72
C 0.66 -0.30 -0.58
C 1.71 0.52 -0.74
S 0.92 2.05 -0.35
C -0.37 0.73 -0.19
C -0.96 0.60 1.20
O -1.75 1.71 1.57
H 0.19 -2.23 0.23
H 1.41 -2.24 -1.04
H -0.29 -2.01 -1.45
H 2.74 0.36 -1.03
H -1.15 0.88 -0.94
H -0.15 0.55 1.93
H -1.53 -0.33 1.26
H -2.51 1.75 0.98

Changing bonds at start, saddle and product (Å; atoms numbered as listed): S4–C5 3.16, 2.44, 1.85